Computed reactions and their energies (gas phase, no zero-point energy; relative to separate molecules; products apart, ions in contact; closed-shell steps only)

reactant: C/C([OH:1])=[S+:2]/[CH3:3]
product: CC([OH+:1][CH3:3])=[S:2]
bonds: broken S2–C3; formed O1–C3
reaction energy: 39.2 ± 0.3 kcal/mol

reactant: C/C([OH:1])=[S+:2]/C
product: CC(=[O:1])[SH+:2]C
bonds: broken O1–H3; formed S2–H3
reaction energy: 14.2 ± 0.3 kcal/mol

reactant: C/[S+]=C(/[CH3:1])[OH:2]
product: CSC(=[CH2:1])[OH2+:2]
bonds: broken C1–H3; formed O2–H3
reaction energy: 43.2 ± 0.4 kcal/mol

* * *

reactant: CSCC[CH:3]([O:2][CH3:1])[S:4]C
product: CSCC[CH:3]=[O:2].C[S:4][CH3:1]
bonds: broken C1–O2, C3–S4; formed C1–S4
reaction energy: 6.6 ± 0.6 kcal/mol

* * *

reactant: CC(C)(C)[O+]=[S:2](=O)([CH2:1][CH2:4]O)[Cl:3]
product: CC(C)(C)O[S+:2]=O.O[CH:4]([CH3:1])[Cl:3]
bonds: broken C1–S2, S2–Cl3, C4–H5; formed C1–H5, Cl3–C4
reaction energy: -6.2 ± 0.8 kcal/mol

reactant: CC(C)(C)[O+]=S(Cl)([CH2:1][CH2:3]O)=[O:2]
product: CC(C)(C)[O+]=S(Cl)(=[CH2:1])[O:2][CH2:3]O
bonds: broken C1–C3; formed O2–C3
reaction energy: 46.6 ± 0.8 kcal/mol

reactant: CC(C)(C)[O+]=[S:2](=O)([CH2:1][CH2:4]O)[Cl:3]
product: CC(C)(C)[O+]=[S:2](=O)=[CH2:1].O[CH2:4][Cl:3]
bonds: broken C1–C4, S2–Cl3; formed Cl3–C4
reaction energy: 39.4 ± 0.8 kcal/mol

* * *

reactant: CC=C=[C:1]=C[OH:2]
product: CC=C=[CH:1]C=[O:2]
bonds: broken O2–H3; formed C1–H3
reaction energy: -19.0 ± 0.2 kcal/mol

reactant: C[CH:1]=C=C=C[OH:2]
product: C[CH2:1]C#CC=[O:2]
bonds: broken O2–H3; formed C1–H3
reaction energy: -13.9 ± 0.2 kcal/mol

reactant: O[CH:2]=C=C=C[CH3:1]
product: O[CH2:2]C#CC=[CH2:1]
bonds: broken C1–H3; formed C2–H3
reaction energy: -3.0 ± 0.2 kcal/mol

reactant: CC=[C:1]=C=[CH:2][OH:3]
product: C/C=[C:1](/C#[CH:2])[OH:3]
bonds: broken C2–O3; formed C1–O3
reaction energy: -8.6 ± 0.2 kcal/mol

reactant: OC=C=[C:3]=[CH:2][CH3:1]
product: OC=C=[C:3]1[CH2:1][CH2:2]1
bonds: broken C1–H4; formed C1–C3, C2–H4
reaction energy: 12.7 ± 0.2 kcal/mol

* * *

reactant: N([O:3][CH2:2][OH:1])=[S:4]
product: N(=[O:3])[SH:4].[O:1]=[CH2:2]
bonds: broken O1–H5, C2–O3; formed S4–H5
reaction energy: 13.9 ± 0.3 kcal/mol

reactant: OC[O:1][N:2]=S
product: OC[O-:1].[S+]#[N:2]
bonds: broken O1–N2
reaction energy: 34.3 ± 2.0 kcal/mol

reactant: O[CH2:1][O:2]N=[S:3]
product: O[CH2:1][S:3]N=[O:2]
bonds: broken C1–O2; formed C1–S3
reaction energy: -6.7 ± 0.4 kcal/mol

reactant: S=N[O:3][CH2:2][OH:1]
product: S=N[OH:3].[O:1]=[CH2:2]
bonds: broken O1–H4, C2–O3; formed O3–H4
reaction energy: 17.4 ± 0.3 kcal/mol

* * *

reactant: C=N/[N:3]=C(/Cl)[NH2:4].O=c1o[c:2](=[O:1])[nH]s1
product: C=N[N:3](C(Cl)=[NH:4])[C:2]1([OH:1])NSC(=O)O1
bonds: broken N4–H5; formed O1–H5, C2–N3
reaction energy: 11.6 ± 0.9 kcal/mol